Easiest reactions found, calculated (gas phase, electronic energies; relative to the pair in contact; products in contact; ±3 kJ/mol)

{"reactant": "OCc1ccco1.[NH4+]", "reactions_kj_mol": [{"product": "N.OCC1=[O+]CC=C1", "reaction_energy": 4, "barrier": 65, "type": "hydrogen transfer between molecules"}, {"product": "N.OCC1C=CC=[O+]1", "reaction_energy": 42, "barrier": 66, "type": "hydrogen transfer between molecules"}]}

{"reactant": "FC(F)(F)Oc1ccco1.[Cl-]", "reactions_kj_mol": [{"product": "[O-]/C(=C\\C=C\\Cl)OC(F)(F)F", "reaction_energy": 6, "barrier": 154}, {"product": "Clc1ccco1.[O-]C(F)(F)F", "reaction_energy": -12, "barrier": 163, "type": "substitution at carbon"}, {"product": "C#C/C=C(\\[O-])OC(F)(F)F.Cl", "reaction_energy": 117, "barrier": 222}, {"product": "O=CC=C=COC(F)(F)F.[Cl-]", "reaction_energy": 129, "barrier": 269}, {"product": "[O-]/C=C\\C=C(/Cl)OC(F)(F)F", "reaction_energy": 93, "barrier": 277}]}